Isomers by computed energy, kcal/mol (gas phase, electronic energies; best shapes found; machine-learned potential, ±0.5 kcal/mol)

SC/N=C1\CNCO1  0
C=NC/C(O)=N\CS  6
C=NC1(S)CNCO1  7
[S-]C/[NH+]=C1\CNCO1  20

CC(C)CC(=S)C=O  0
C=C(C)C/C(S)=C/O  6
CC1(C)CC(=S)C1O  8
CC1(C)C=C(S)C1O  15

C=C(C)/C=C/c1ccco1  0
C/C=C/C=C/c1ccco1  2
C=CC/C=C/c1ccco1  8
C(=C\C1CC1)/c1ccco1  13
CCC=C=Cc1ccco1  18
C1=CO/C(=C/C=C2CC2)C1  39
C(=CC1CC1)=C1C=CCO1  46
C1=CO/C(=C/[C@H]2[C@H]3C[C@@H]23)C1  50
C1=C[C@@H]2OC1=C[C@@H]2C1CC1  90

C=CCC(C=O)C1CC1  0
C[C@@H]1C[C@@]1(C=O)C1CC1  1
C=C/C=C(\CO)CC=C  2
C=CC/C(=C\O)C1CC1  7

C=C/C=C(/C)CN(C)C  0
C=CC/C(C)=C/N(C)C  4
C/C(=C\N(C)C)C1CC1  9
CN(C)[C@@H]1C[C@@H]2C[C@@]21C  12
CN(C)[C@@H]1C[C@H]1C1CC1  17

C=C/C=C(\C)CCl  0
C=C(C)C(=C)CCl  1
C=CCC(=C)CCl  5
C=C(CCl)C1CC1  11
ClC1(C2CC2)CC1  18
Cl[C@@H]1C[C@@H]1C1CC1  21

C=C(C)/C(=C/B(O)O)C(F)F  0
OB(O)/C=C(\C(F)F)C1CC1  9
OB1O[C@@H]1[C@H](C(F)F)C1CC1  42

C=C(C)/C(=C\C(C)=O)COC  0
COC/C(=C/C(C)=O)C1CC1  7
COCC(/C=C(/C)O)=C1CC1  24

C#C[C@@]1(C)O[C@@H](C)C/C1=C\C  0
C#CC(C)(O)C(/C=C/C)=C/C  11
C#CC(C)(O)/C(C=C)=C/CC  13
C#C[C@@]1(C)O[C@@]1(/C=C/C)CC  17

B/C=C(\NC)C(N)S  0
BC[C@@]1(NC)S[C@H]1N  7
B/C=C(\NC)C([NH3+])[S-]  12